Lowest calculated barriers found (gas phase, no zero-point energy; products apart; closed-shell steps only; from a machine-learned potential)

Reactions of CCOC(=C=O)C=S

| product | barrier (eV) | reaction energy (eV) |
|---|---|---|
| CCOC1=CSC1=O | 0.06 ± 0.02 | -0.43 ± 0.02 |
| C/C=[O+]/C(C=O)=C/[S-] | 1.64 ± 0.03 | +1.34 ± 0.02 |
| C=C.O=CC(=O)C=S | 2.30 ± 0.02 | +0.67 ± 0.03 |
| O=C1CCO/C1=C/S | 2.67 ± 0.03 | -1.16 ± 0.02 |
| O=C=C1OCCC1S | 3.06 ± 0.02 | -0.18 ± 0.02 |
| OC1=C(C=S)OCC1 | 3.19 ± 0.02 | -1.00 ± 0.02 |

---

Reactions of C[C@H]1CON(C)[C@H](O)S1

| product | barrier (eV) | reaction energy (eV) |
|---|---|---|
| C=N[C@H](O)S[C@@H](C)CO | 2.35 ± 0.09 | -0.94 ± 0.03 |
| CNOCC(C)S[C]O | 3.20 ± 0.03 | +1.99 ± 0.03 |

---

Reactions of CC(C)(C)C1CCC1=O

| product | barrier (eV) | reaction energy (eV) |
|---|---|---|
| C=C.CC(C)(C)C=C=O | 2.28 ± 0.02 | +1.25 ± 0.02 |
| C=C=O.C=CC(C)(C)C | 2.33 ± 0.02 | +1.14 ± 0.02 |
| CC(C)(C)C1(C=O)CC1 | 3.19 ± 0.02 | +0.34 ± 0.02 |
| CC(C)(C)C1CC=C1O | 3.47 ± 0.02 | +0.64 ± 0.02 |
| CC(C)(C)C1=C(O)CC1 | 3.47 ± 0.02 | +0.57 ± 0.02 |
| CC(C)(C)C1CC[C]O1 | 3.63 ± 0.09 | +1.70 ± 0.02 |